Loss of water, calculated reaction energy (electronic energies, gas phase; products apart; closed-shell steps only; from a machine-learned potential)

reaction energy in kcal/mol
CS(=O)(=O)C[C@@H](O)[C@H](O)CCl → CS(=O)(=O)/C=C/C(O)CCl.O: 19.7 ± 0.8
CC#CCC(O)CO → CC#C/C=C/CO.O: 14.0 ± 0.3
OCC(O)CC(F)F → O.OC/C=C/C(F)F: 17.4 ± 0.6
O[C@@H](C[SiH3])[C@@H](O)CCl → O.OC(/C=C\Cl)C[SiH3]: 17.6 ± 0.6
C[C@@H](O)[C@@H](O)CCl → C/C=C(\O)CCl.O: 11.9 ± 0.5
C=CC[C@@H](O)[C@@H](O)CF → C=C/C=C/C(O)CF.O: 11.8 ± 0.6
C[C@@H](O)[C@@H](O)S → C/C=C(\O)S.O: 12.1 ± 0.4
CC(=O)NC[C@@H](O)[C@H](O)S → CC(=O)N/C=C/C(O)S.O: 15.8 ± 0.7
C[C@@H](O)[C@@H](O)CN → C/C=C(\O)CN.O: 10.8 ± 0.5
NCC(O)CO → NC/C=C/O.O: 13.7 ± 0.4
C#CCCC(O)CO → C#CCC/C=C/O.O: 12.3 ± 0.3
OCC(O)CS → C=C(O)CS.O: 8.3 ± 0.4
CC(C)[C@@H](O)[C@@H](C)O → C/C=C(/O)C(C)C.O: 11.4 ± 0.3
OCC(O)CC(F)(F)F → C=C(O)CC(F)(F)F.O: 9.9 ± 0.6
CC(=O)CCC(O)CO → C=C(O)CCC(C)=O.O: 7.7 ± 0.4